Calculated relative energies of isomers, kcal/mol (gas phase, electronic energies; best shapes found; ±0.6 kcal/mol)

C=C(C)CC(=C)Cl  0.0
C=CCC(=C)CCl  3.0
C#CC(C)(C)CCl  13.1
C=C1CC1(C)CCl  17.0

---

O=Cc1[nH]ccc1F  0.0
O=C=C1N[C@H]2C[C@@]12F  75.3
O=C1[C@@H]2N1[C@H]1C[C@]12F  75.3
[O-]C1=C2[NH+]=CC2(F)C1  89.2

---

CC/C(OC)=C(\F)C(N)=O  0.0
CC/C(=C\F)OCC(N)=O  0.6
CCC1=C(F)C(N)(O)CO1  6.4

---

C[C@H]([BH2-]C#[NH+])[Si@](F)(S)Cl  0.0
CC([BH-](F)C#[NH+])[SiH](S)Cl  17.8
C[C@H](BC(=N)F)[Si@H](S)Cl  39.4

---

C=CN(C)CC[SiH](C)N  0.0
C=CN(C)[SiH](C)CCN  2.5
CN1CCC[SiH](CN)C1  15.7
CN1CCNC[SiH](C)C1  22.6
C=CN(C)C[SiH](C)CN  27.6

---

CSC/C=C(/C)N  0.0
C=CC(C)(N)SC  5.6
C=[C-]C(C)([NH3+])SC  78.1